Lowest calculated barriers found (gas phase, no zero-point energy; reactants and products apart; closed-shell steps only; machine-learned potential)

{
 "reactant": "CNC(C)(C)OC#CF",
 "reactions_kcal_mol": [
  {
   "product": "CN=C(C)C.O=C=CF",
   "barrier": 8.5,
   "reaction_energy": -17.1,
   "error": 0.7
  },
  {
   "product": "C=C(C)NC.O=C=CF",
   "barrier": 18.5,
   "reaction_energy": -14.7,
   "error": 0.6
  }
 ]
}
{
 "reactant": "NC/C(F)=C1/CO1",
 "reactions_kcal_mol": [
  {
   "product": "NC/C(F)=C/C=O",
   "barrier": 62.0,
   "reaction_energy": -38.0,
   "error": 2.1
  },
  {
   "product": "OCC1=C(F)CN1",
   "barrier": 64.8,
   "reaction_energy": -8.7,
   "error": 0.5
  },
  {
   "product": "F.NC=C=C1CO1",
   "barrier": 77.5,
   "reaction_energy": 18.9,
   "error": 0.5,
   "type": "loss of hydrogen fluoride"
  }
 ]
}
{
 "reactant": "N.O=C(Cl)CC1CCC1",
 "reactions_kcal_mol": [
  {
   "product": "Cl.NC(=O)CC1CCC1",
   "barrier": 13.8,
   "reaction_energy": -8.3,
   "error": 0.6
  },
  {
   "product": "NC(O)(Cl)CC1CCC1",
   "barrier": 33.1,
   "reaction_energy": -3.2,
   "error": 0.6,
   "type": "addition"
  },
  {
   "product": "CC1CCC1.NC(=O)Cl",
   "barrier": 75.5,
   "reaction_energy": -4.9,
   "error": 0.6
  }
 ]
}